Loss of hydrogen sulfide: 6 computed examples (electronic energies, gas phase; products apart; closed-shell steps only)

(barrier, reaction energy; kcal/mol)
CC[C@@]1(S)NC[C@]1(C)O>>CCC1=NCC1(C)O.S  34.5 ± 0.6  16.7 ± 0.6
C=C(CC)C(S)S>>C=C(C=S)CC.S  46.3 ± 0.5  13.0 ± 0.5
C=C=CC(C)(S)ON=C>>C=C=C=C(C)ON=C.S  63.8 ± 2.1  28.4 ± 0.6
CC(C)[C@@](C)(CP)[C@H](C)S>>C=CC(C)(CP)C(C)C.S  68.2 ± 2.1  18.4 ± 0.7
CC[C@@](C)([C@@H](C)S)N(C)C>>C=CC(C)(CC)N(C)C.S  71.1 ± 0.7  19.2 ± 0.7
C[C@@H](CS)C[C@H](N)O>>C=C(C)CC(N)O.S  72.9 ± 0.6  17.6 ± 0.6